Calculated relative energies of isomers, kJ/mol (gas phase, no zero-point energy; best shapes found; ±3 kJ/mol)

C[Si@]1(O)CC[C@@H]1S  0
CC[C@H]1O[Si@@]1(C)S  42
CC[Si](C)(S)C=O  62
C[Si](=S)CCCO  71
CCC(O)[Si](C)=S  81
C[Si@@]1(S)CC[C@H]1O  88

C[C@H](Cl)C(=O)[C@@H]1CN=CCN1  0
C/C(Cl)=C1\C=CNC(CN)O1  10
C/C(Cl)=C1/O[C@@H]2CN[C@H]1CN2  17
C/C(Cl)=C(/O)C1CNC=CN1  27
C[C@@H](Cl)C1=CCN[C@@H](C=N)O1  29
C[C@@H](Cl)[C@]12O[C@@H]3CN1[C@H]2CN3  37
C=C(Cl)[C-]1O[C@@H]2C[NH2+][C@H]1CN2  274

NOC(=S)CCl  0
NOC1(Cl)CS1  52
NO/C(Cl)=C\S  59
NO[C-]1C[S+]1Cl  222
[CH2-]/[S+]=C(/Cl)ON  228

O=C1CCC(CCO)=N1  0
O=C=NC1CCOCC1  11
C=CC(CCO)N=C=O  73
N#COC/C=C\CCO  170
N#COC/C=C/CCO  178